Computed reactions and barriers (electronic energies, gas phase; products apart; ±3 kJ/mol)

C[C@H](Br)[C@@](C)(CO)[C@H:1]([OH:2])[Cl:3] → C[C@H](Br)[C@@](C)(CO)[CH:1]=[O:2].[ClH:3] (loss of hydrogen chloride): broken C1–Cl3, O2–H4; formed Cl3–H4; Ea = 158 kJ/mol, ΔE +56 kJ/mol

C[C@](CO)([C@H](O)Cl)[C@H:2]([CH3:1])[Br:3] → C[C@](CO)([C@H](O)Cl)[CH:2]=[CH2:1].[BrH:3] (loss of hydrogen bromide): broken C1–H4, C2–Br3; formed Br3–H4; Ea = 222 kJ/mol, ΔE +103 kJ/mol

C[C@H](Br)[C@@:1](C)(CO)[C@@H:2](Cl)[OH:3] → C[C@H](Br)[C@@H:1](C)CO.Cl[CH:2]=[O:3] (fragmentation): broken C1–C2, O3–H4; formed C1–H4; Ea = 404 kJ/mol, ΔE +59 kJ/mol

C[C@H](Br)[C@:1](C)([C@H](O)Cl)[CH2:2][OH:3] → C[C@H](Br)[C@H:1](C)[C@H](O)Cl.[CH2:2]=[O:3] (loss of formaldehyde): broken C1–C2, O3–H4; formed C1–H4; Ea = 417 kJ/mol, ΔE +88 kJ/mol

C[C@H:1](Br)[C@:2](C)([C@H](O)Cl)[CH2:3][OH:4] → C[C@H:1](Br)[CH2:3][C@:2](C)([C@H](O)Cl)[OH:4] (rearrangement): broken C1–C2, C3–O4; formed C1–C3, C2–O4; Ea = 462 kJ/mol, ΔE -6 kJ/mol